[1,3] shift of a group, calculated barrier (gas phase, electronic energies; closed-shell steps only; machine-learned potential)

(barrier; kcal/mol)
CC(=O)[SH+]c1ccccn1 | CC(=O)[n+]1ccccc1S | 1.1 ± 0.7
CC/C(Cl)=C(\ON=O)N(C)C | CCC(Cl)(N=O)C(=O)N(C)C | 9.2 ± 2.2
CC(C)=C=C=C=NCl | CC(C)=C=C(Cl)C#N | 15.2 ± 2.1
C=NCOOC(=C)CC | C=NCOCC(=O)CC | 16.1 ± 2.1
CC1C(=S)C1=C=O | CC1SC1=C=C=O | 26.8 ± 0.6
O/C=[NH+]/[SiH2-] | N=C[OH+][SiH2-] | 27.8 ± 0.3
FC(=S)N=C1OCCO1 | FC1(N=C=S)OCCO1 | 30.2 ± 0.6
O/C=C/C1CB1O | OB1CC=CC1O | 32.5 ± 0.5
S=C(Br)C1(Br)CC1 | BrC1=C(Br)SCC1 | 42.3 ± 2.1
CS(=O)C(C(=O)O)C(=O)O | C[S+](/C=C(/[O-])O)OC(=O)O | 43.1 ± 0.7
O=CC(C(=O)O)C(=O)O | O=CO/C(O)=C\C(=O)O | 47.8 ± 0.4
O=N/C(=C\CCl)CBr | C=C(N=O)C(Br)CCl | 49.2 ± 0.7
CC1=C(N)CC(SN)O1 | CC(=O)[C@@]1(N)C[C@@H]1SN | 50.7 ± 2.1
BrC/C=C1/CCC2=C1CCO2 | O=C1CC/C(=C/CBr)C12CC2 | 50.7 ± 2.2
O=S1N=COO1 | O=S=NC1OO1 | 52.8 ± 0.4
CO/C(=N/O)SC | CSC(=O)N(C)O | 55.8 ± 0.5
O=C(O)C(C(=O)O)[N+](=O)[O-] | O=C(O)/C=[N+](\[O-])OC(=O)O | 55.9 ± 0.7
O=C1CC(Cl)C(=O)S1 | O=C1CC(Cl)C(=S)O1 | 62.9 ± 0.6
CCOC(=O)CP | C=C(OP)OCC | 64.1 ± 0.5
O=C(O)C(OC(F)(F)F)C(=O)O | O=C(O)O/C(O)=C/OC(F)(F)F | 66.5 ± 0.8
O=C1CC(Cl)C(=O)S1 | O=C1OC(=S)CC1Cl | 68.6 ± 0.6
C=C(C)OC1CCCCC1 | CC(=O)CC1CCCCC1 | 78.2 ± 2.0